Isomers by computed energy, kcal/mol (gas phase, no zero-point energy; best shapes found; machine-learned potential, ±0.7 kcal/mol)

C=CN1CC=C=NC[SiH]1CN < C#CN1CC[Si](CN)(N=C)C1 < C#CN1CC[C@@H](N)[Si@H](N=C)C1 < C#CN(C=C)C[SiH](CN)N=C < C=N[SiH](CN)C[N+]1=CCC=[C-]1 < C=CN1[C]CNC[SiH](N=C)C1
0.0, 3.1, 9.2, 26.4, 29.6, 31.9

CCP(N)C[SiH2]OC < CCP(OC)[SiH](C)N < CCP(C[SiH2]N)OC < COP(C)CC[SiH2]N
0.0, 0.9, 2.5, 6.8

C[SiH2]/C(C)=C\C[Si](C)(C)O < C[C@@H]([C@@H]1C[Si]1(C)C)[Si@H](C)O < C[SiH2][C@@](C)(O)[C@@H]1C[Si]1(C)C
0.0, 13.7, 56.4

N[C@@]12CON1[C@@H](CO)C=N2 < N=CC(CO)N1OCC1=N < N=C=CONC(C=N)CO
0.0, 16.7, 33.2

CN1C(=S)OCC1(C)O < CSC1=NC(C)(O)CO1 < C/N=C(\S)OCC(C)=O
0.0, 5.9, 19.5

O=C1OC(PF)O1 < O=CPOC(=O)F < O=C(F)OC(=O)P < O=C(F)OC1OP1
0.0, 0.1, 2.8, 15.8